Reactions found by calculation (gas phase, electronic energies; products apart; closed-shell steps only; ±3 kJ/mol)

O=C(O)CNC(=O)[CH2:1][O:2][N+:3]([O-])=[O:4] → O=C(O)CNC(=O)[CH:1]=[O:2].O=[N:3][OH:4] (fragmentation): broken C1–H5, O2–N3; formed O4–H5; ΔE = -73 kJ/mol; Ea = 175 kJ/mol

O=C(O)C[NH:1]C(=O)CO[N+:2](=O)[O-:3] → O=C(O)C[N:1]1C(=O)CO[N+:2]1([O-])[OH:3] (rearrangement): broken N1–H4; formed N1–N2, O3–H4; ΔE = 152 kJ/mol; Ea = 253 kJ/mol

O=C(O)C[NH:1]C(=O)CO[N+:2](=O)[O-:3] → O=C(O)C[NH+:1](C(=O)CO[N:2]=O)[O-:3] ([1,5] shift of a group): broken N2–O3; formed N1–O3; ΔE = 176 kJ/mol; Ea = 341 kJ/mol

O=C(O)C[NH:3][C:2](=O)[CH2:1]O[N+](=O)[O-] → O=C(O)C[N:3]=[C:2]=O.O=[N+]([O-])O[CH3:1] (fragmentation): broken C1–C2, N3–H4; formed C1–H4; ΔE = 78 kJ/mol; Ea = 383 kJ/mol

---

CSCC(=O)N[CH2:1]S(C)(=O)=[O:2] → CSCC(=O)N[CH:1]=S(C)(=O)[OH:2] ([1,3] hydrogen shift): broken C1–H3; formed O2–H3; ΔE = 186 kJ/mol; Ea = 254 kJ/mol

CSCC(=O)NCS(=O)([CH3:1])=[O:2] → CSCC(=O)NCS(=O)(=[CH2:1])[OH:2] ([1,3] hydrogen shift): broken C1–H3; formed O2–H3; ΔE = 189 kJ/mol; Ea = 269 kJ/mol

CS[CH2:1][C:2](=O)[NH:3]CS(C)(=O)=O → CS(=O)(=O)C[NH2:3].CS[CH:1]=[C:2]=O (fragmentation): broken C1–H4, C2–N3; formed N3–H4; ΔE = 176 kJ/mol; Ea = 336 kJ/mol

CSCC(=O)[NH:1]C[S:2](=O)([CH3:3])=[O:4] → CSCC(=O)[N:1](C[S:2](=O)[OH:4])[CH3:3] (rearrangement): broken N1–H5, S2–C3; formed N1–C3, O4–H5; ΔE = 62 kJ/mol; Ea = 349 kJ/mol

CS[CH2:1][C:2](=O)[NH:3]CS(C)(=O)=O → CS(=O)(=O)C[N:3]=[C:2]=O.CS[CH3:1] (fragmentation): broken C1–C2, N3–H4; formed C1–H4; ΔE = 96 kJ/mol; Ea = 374 kJ/mol